[R]CC=C=O with hydrogen cyanide ([2+2] cycloaddition): calculated barriers for 5 substituents R (gas phase, no zero-point energy; relative to separate molecules; lowest routes found; machine-learned potential, ±0.6 kcal/mol)

R = mercapto: C#N.O=C=CCS → O=C1N=CC1CS

barrier, kcal/mol
C#N.CS(=O)CC=C=O → CS(=O)CC1C=NC1=O: 37
C#N.COCC=C=O → COCC1C=NC1=O: 41
C#N.O=C=CCC(F)F → O=C1N=CC1CC(F)F: 37
C#N.CC=C=O → CC1C=NC1=O: 41
C#N.O=C=CCS → O=C1N=CC1CS: 41